Ring closure (ring of 4), calculated (gas phase, electronic energies; machine-learned potential, ±0.6 kcal/mol)

barrier, reaction energy in kcal/mol
- CO/C(N)=C(\C)N=O → COC1(N)ON=C1C: 21.9, -0.2
- C=CC(=C=O)CC(C)F → CC(F)CC1=CCC1=O: 29.3, -0.2
- C=C(OCC)C(C)=C=NN → CCOC1=C(C)/C(=N\N)C1: 35.0, -6.6
- C=CC(=C=C=S)[SiH2]OC → CO[SiH2]C1=CCC1=C=S: 36.4, 2.3
- C=C(C)/C(N)=C\CN → CC1=C(N)C(CN)C1: 43.4, 2.6
- C/C=C1/CCO/C1=C\F → C[C@H]1C2=C(OCC2)[C@H]1F: 51.6, 19.5